Calculated relative energies of isomers, kJ/mol (gas phase, electronic energies; best shapes found; ±2 kJ/mol)

| isomer | energy |
|---|---|
| C[C@@]12C=C[C@@H](CC[C@H]1Cl)C2 | 0 |
| CC1=CCC(C/C=C/Cl)C1 | 74 |
| C=CC(Cl)C1(C)CC=CC1 | 78 |

| isomer | energy |
|---|---|
| C/C(N)=N/C1=NC1 | 0 |
| CC(=N)/N=C1/CN1 | 45 |
| C=C(N)NC1=NC1 | 52 |